Loss of hydrogen sulfide: 6 computed examples (gas phase, electronic energies; products apart; closed-shell steps only)

barrier, reaction energy in kJ/mol
C=C/C(=C(/O)S)N(O)S>>C=C/C(=N/O)C(=O)S.S  135 ± 3  -59 ± 3
CNBC/C(C)=C/CS>>C=CC(=C)CBNC.S  215 ± 3  73 ± 3
PC(S)(Br)B1CON1>>P=C(Br)B1CON1.S  264 ± 2  66 ± 2
C=C/C(=C(/O)S)N(O)S>>C=C/C(=N\O)C(O)=S.S  177 ± 9  -59 ± 3
CN1SCONC1(C)S>>C=C1NOCSN1C.S  291 ± 3  95 ± 3
CSC(O)(S)CCN>>CSC(=O)CCN.S  166 ± 2  2 ± 2